Computed reactant, transition state and product (electronic energies, gas phase; ±0.02 eV)

COCC(=S)OC → COCC(=O)SC ([1,3] shift of a group)

Start (Å)
C -0.7 0.5 -0.4
C 0.7 0.2 -0.8
S 1.4 1.0 -2.0
O 1.3 -0.7 -0.0
C 2.6 -1.1 -0.3
O -1.0 0.0 0.9
C -2.4 0.3 1.2
H -1.3 -0.1 -1.1
H -0.9 1.5 -0.5
H 2.9 -1.8 0.5
H 3.3 -0.2 -0.2
H 2.7 -1.5 -1.3
H -3.0 -0.2 0.5
H -2.6 1.4 1.2
H -2.5 -0.1 2.2

Saddle point (Å), 2.16 eV above the start
C -0.8 0.4 -0.3
C 0.6 -0.0 -0.5
S 1.3 0.4 -2.0
O 1.2 -0.7 0.3
C 3.1 -0.9 -0.6
O -1.2 -0.0 1.0
C -2.5 0.3 1.3
H -1.5 -0.1 -1.0
H -0.9 1.5 -0.4
H 3.0 -1.8 -0.1
H 3.5 -0.1 -0.1
H 3.4 -1.0 -1.7
H -3.2 -0.1 0.6
H -2.7 1.4 1.2
H -2.8 0.0 2.3

Product (Å), -0.56 eV from the start
C -0.8 0.2 0.0
C 0.7 -0.2 -0.1
S 1.4 0.1 -1.7
O 1.2 -0.8 0.8
C 3.0 -0.6 -1.3
O -1.3 -0.0 1.3
C -2.6 0.4 1.4
H -1.4 -0.2 -0.8
H -0.8 1.3 -0.2
H 2.9 -1.7 -1.1
H 3.5 -0.1 -0.5
H 3.6 -0.5 -2.2
H -3.3 -0.1 0.6
H -2.7 1.5 1.3
H -3.0 0.1 2.4

Changing bonds at start, saddle and product (Å; atoms numbered as listed): O4-C5 1.43, 2.06, 2.79; S3-C5 2.95, 2.56, 1.80